Computed reactions and their energies (gas phase, no zero-point energy; products apart; from a machine-learned potential, ±3 kJ/mol)

From CCC(CO)CSN=N

| product | reaction energy (kJ/mol) |
|---|---|
| CCC(CO)CS.N#N | -231 |
| C=C(CC)CSN=N.O | 39 |